Easiest reactions found, calculated (gas phase, electronic energies; relative to separate molecules; products in contact)

Reactant: C#CCSN.O=C1[C@@H]2C=N[C@H]12
Product: NSC=C=C[C@@]1(O)[C@H]2N=C[C@H]21
Barrier: 0.90 ± 0.03 eV
Reaction energy: -1.15 ± 0.03 eV

Reactant: C#CCSN.O=C1[C@@H]2C=N[C@H]12
Product: NSCC1=CC(=O)[C@H]2C=N[C@@H]12
Barrier: 0.91 ± 0.03 eV
Reaction energy: -4.06 ± 0.04 eV

Reactant: C#CCSN.O=C1[C@@H]2C=N[C@H]12
Product: NSC=C=CC1C=C([O-])C=[NH+]1
Barrier: 1.12 ± 0.04 eV
Reaction energy: -2.43 ± 0.03 eV

Reactant: C#CCSN.O=C1[C@@H]2C=N[C@H]12
Product: [C-]#[N+]C(C=C=O)C(=C)CSN
Barrier: 1.80 ± 0.10 eV
Reaction energy: -3.16 ± 0.03 eV


Reactant: CSC([O-])(F)CCN
Product: CSC(=O)CCN.[F-]
Barrier: 0.51 ± 0.02 eV
Reaction energy: +0.05 ± 0.02 eV

Reactant: CSC([O-])(F)CCN
Product: CSC(O)(F)[CH-]CN
Barrier: 2.61 ± 0.02 eV
Reaction energy: +2.01 ± 0.02 eV

Reactant: CSC([O-])(F)CCN
Product: CF.NCCC(=O)[S-]
Barrier: 2.95 ± 0.02 eV
Reaction energy: -0.01 ± 0.02 eV